Lowest calculated barriers found (gas phase, electronic energies; products apart; closed-shell steps only; from a machine-learned potential)

# CS(=O)(=O)/C=C/[C@H]1C[C@@H]1OC(F)(F)F
1. CS(=O)(O)=C=CC1CC1OC(F)(F)F; reaction energy +221 ± 4 kJ/mol; Ea = 276 ± 4 kJ/mol  ([1,3] hydrogen shift)
2. CS(=O)(O)=CC1C2CC12OC(F)(F)F; reaction energy +273 ± 4 kJ/mol; Ea = 351 ± 4 kJ/mol

# O=C(O)/C=C/[C@H]1C[C@H]1[C@H]1CO1
1. O=C(O)C/C=C\C/C=C1\CO1; reaction energy +30 ± 2 kJ/mol; Ea = 245 ± 9 kJ/mol

# C=C[C@H]1C[C@@H]1NC(C)=O
1. CC(=O)NC1CC=CC1; reaction energy -104 ± 3 kJ/mol; Ea = 167 ± 9 kJ/mol  ([1,3] shift of a group)
2. C=C(/C=C\C)NC(C)=O; reaction energy -42 ± 3 kJ/mol; Ea = 268 ± 3 kJ/mol
3. C=C[C@H]1C[C@@H]1NC(=C)O; reaction energy +109 ± 3 kJ/mol; Ea = 282 ± 3 kJ/mol  ([1,3] hydrogen shift)
4. C=CC1=CC1.CC(=N)O; reaction energy +210 ± 3 kJ/mol; Ea = 298 ± 3 kJ/mol
5. C=C=O.C=C[C@H]1C[C@@H]1N; reaction energy +173 ± 3 kJ/mol; Ea = 316 ± 3 kJ/mol  (loss of ketene)
6. C=CC(C)/C=N/C(C)=O; reaction energy -12 ± 3 kJ/mol; Ea = 336 ± 3 kJ/mol
7. C.C=C[C@H]1C[C@@H]1N=C=O; reaction energy +67 ± 3 kJ/mol; Ea = 358 ± 3 kJ/mol  (loss of methane)
8. C=C1N[C@H]2C[C@@H]2CCO1; reaction energy +139 ± 3 kJ/mol; Ea = 414 ± 3 kJ/mol

# C(=C\[C@H]1C[C@@H]1C1CC1)/[C@H]1CO1
1. CC(=O)/C=C/[C@H]1C[C@@H]1C1CC1; reaction energy -125 ± 2 kJ/mol; Ea = 272 ± 9 kJ/mol
2. OC/C=C/C=C1\CC1C1CC1; reaction energy -16 ± 2 kJ/mol; Ea = 330 ± 2 kJ/mol

# O/C=C\[C@H]1C[C@@H]1[C@@H]1CO1
1. O=C/C=C/CCC1CO1; reaction energy -59 ± 2 kJ/mol; Ea = 187 ± 2 kJ/mol
2. C[C@@H](/C=C\C=O)[C@@H]1CO1; reaction energy -49 ± 2 kJ/mol; Ea = 208 ± 2 kJ/mol
3. CC(=O)[C@H]1C[C@@H]1/C=C\O; reaction energy -126 ± 2 kJ/mol; Ea = 270 ± 9 kJ/mol
4. O/C=C\C1C/C1=C/CO; reaction energy 0 ± 2 kJ/mol; Ea = 313 ± 2 kJ/mol

# O=C(O)C/C=C/[C@H]1C[C@H]1Br
1. CC(Br)C=C=CCC(=O)O; reaction energy +6 ± 3 kJ/mol; Ea = 257 ± 9 kJ/mol
2. OC(O)=C/C=C/[C@H]1C[C@H]1Br; reaction energy +86 ± 3 kJ/mol; Ea = 298 ± 3 kJ/mol  ([1,3] hydrogen shift)
3. C=C(/C=C/CC(=O)O)CBr; reaction energy -50 ± 3 kJ/mol; Ea = 301 ± 9 kJ/mol
4. OC1(O)C[C@H]1/C=C1\C[C@H]1Br; reaction energy +190 ± 3 kJ/mol; Ea = 313 ± 3 kJ/mol
5. C/C=C/[C@H]1C[C@H]1Br.O=C=O; reaction energy -24 ± 3 kJ/mol; Ea = 314 ± 3 kJ/mol  (loss of carbon dioxide)
6. O[C@H]1C=C[C@@H]([C@H]2C[C@H]2Br)O1; reaction energy +77 ± 3 kJ/mol; Ea = 334 ± 3 kJ/mol